Computed barriers and reaction energies (gas phase, no zero-point energy; reactants and products apart; closed-shell steps only; from a machine-learned potential)

C[N:1]1C(Cl)C(=O)[CH2:3][S:2]1 → C[NH:1]C(Cl)C(=O)[CH:3]=[S:2] (rearrangement): broken N1-S2, C3-H4; formed N1-H4; barrier 57.5 ± 0.6 kcal/mol   energy change +4.7 ± 0.6 kcal/mol

Cl[CH:4]1C(=[O:3])CS[N:2]1[CH3:1] → Cl/[CH:4]=C(/CS[N:2]=[CH2:1])[OH:3] (rearrangement): broken C1-H5, N2-C4; formed O3-H5; barrier 64.9 ± 0.6 kcal/mol   energy change +14.6 ± 0.6 kcal/mol

Cl[CH:4]1C(=[O:3])CS[N:2]1[CH3:1] → Cl/[CH:4]=C(\CS[N:2]=[CH2:1])[OH:3] (rearrangement): broken C1-H5, N2-C4; formed O3-H5; barrier 65.5 ± 0.6 kcal/mol   energy change +15.7 ± 0.6 kcal/mol

O=C1C[S:3][N:2]([CH3:1])C1Cl → O=C(C[SH:3])C(Cl)[N:2]=[CH2:1] (rearrangement): broken C1-H4, N2-S3; formed S3-H4; barrier 66.6 ± 2.1 kcal/mol   energy change +4.1 ± 0.6 kcal/mol

CN1S[CH2:1]C(=[O:2])C1Cl → CN1S[CH:1]=C([OH:2])C1Cl ([1,3] hydrogen shift): broken C1-H3; formed O2-H3; barrier 79.1 ± 0.6 kcal/mol   energy change +11.4 ± 0.6 kcal/mol

CN1SCC(=[O:1])[CH:2]1Cl → CN1SCC([OH:1])=[C:2]1Cl ([1,3] hydrogen shift): broken C2-H3; formed O1-H3; barrier 81.2 ± 0.6 kcal/mol   energy change +10.8 ± 0.6 kcal/mol

---

CSC#CCC([CH:3](Cl)[C:2]#[CH:1])=[O:4] → CSC#CCc1[c:3](Cl)[cH:2][cH:1][o:4]1 (rearrangement): broken C3-H5; formed C1-O4, C2-H5; barrier 59.9 ± 0.8 kcal/mol   energy change -32.7 ± 0.8 kcal/mol

CSC#CC[C:3]([CH:2](Cl)C#[CH:1])=[O:4] → CSC#CC[CH:3]1[C:2](Cl)=C=[CH:1][O:4]1 (rearrangement): broken C2-H5; formed C1-O4, C3-H5; barrier 65.4 ± 0.8 kcal/mol   energy change +28.6 ± 0.8 kcal/mol

---

C[N:1]1OC[C:2]1=O.O=C[C:3](CO)=[O:4] → C[N:1]1OC[C:2](=O)[O:4][C:3]1(C=O)CO (two become one): broken N1-C2; formed N1-C3, C2-O4; barrier 16.2 ± 0.8 kcal/mol   energy change -28.2 ± 0.8 kcal/mol

---

CC(P)=[C:2]=[O:3].O[C@@H](P)[C@H]1C[NH:1]1 → C/C(P)=[C:2](\[N:1]1C[C@@H]1[C@@H](O)P)[OH:3] (addition): broken N1-H4; formed N1-C2, H4-O3; barrier 28.4 ± 0.8 kcal/mol   energy change -11.8 ± 0.8 kcal/mol

C[C:2](P)=[C:3]=O.P[C@@H]([C@H]1CN1)[OH:1] → C[C@H:2](P)[C:3](=O)[O:1][C@@H](P)[C@H]1CN1 (addition): broken O1-H4; formed O1-C3, H4-C2; barrier 39.8 ± 0.8 kcal/mol   energy change -32.5 ± 0.8 kcal/mol

---

C[B:2]1[C:3](F)=[C:4]1F.N[C@@H]1N[C@@H]1C[SH:1] → C[B-:2]12[S+:1](CC3NC3N)[C:3]1(F)[CH:4]2F (two become one): broken S1-H5; formed S1-B2, S1-C3, H5-C4; barrier 49.6 ± 0.8 kcal/mol   energy change -14.9 ± 0.8 kcal/mol

---

C[Si@@]1(CCF)[C@@H:2]([CH3:1])[N:3]1C → C[Si](CCF)([CH:2]=[CH2:1])[NH:3]C (rearrangement): broken C1-H4, C2-N3; formed N3-H4; barrier 55.0 ± 0.7 kcal/mol   energy change -24.2 ± 0.7 kcal/mol

C[Si@@]1(CCF)[C@@H:1](C)[N:2]1[CH3:3] → C[Si](CCF)([CH2:1]C)[N:2]=[CH2:3] (rearrangement): broken C1-N2, C3-H4; formed C1-H4; barrier 55.9 ± 2.1 kcal/mol   energy change -25.3 ± 0.6 kcal/mol

---

CC[CH2:1][C:2](C)(CC)[CH2:3][Cl:4] → CC[CH2:1][CH2:3][C:2](C)(CC)[Cl:4] (rearrangement): broken C1-C2, C3-Cl4; formed C1-C3, C2-Cl4; barrier 63.4 ± 0.6 kcal/mol   energy change -2.9 ± 0.6 kcal/mol

CCC[C:1](CC)([CH3:2])[CH2:3]Cl → CCC[C:1](CC)=[CH2:2].Cl[CH3:3] (loss of chloromethane): broken C1-C3, C2-H4; formed C3-H4; barrier 91.1 ± 2.1 kcal/mol   energy change +24.6 ± 0.6 kcal/mol

CCC(C)(CCl)[CH2:3][CH2:2][CH3:1] → CCC(C)(CCl)[CH3:3].[CH2:1]=[CH2:2] (loss of ethylene): broken C1-H4, C2-C3; formed C3-H4; barrier 94.1 ± 2.1 kcal/mol   energy change +24.6 ± 0.6 kcal/mol

---

CO[C@@H](C[NH2:1])[C@H](F)[CH2:2][F:3] → CO[C@H]1C[NH:1][CH2:2][C@H]1F.[FH:3] (loss of hydrogen fluoride): broken N1-H4, C2-F3; formed N1-C2, F3-H4; barrier 64.7 ± 0.6 kcal/mol   energy change +4.5 ± 0.6 kcal/mol

CO[C@H:1]([C@H](F)CF)[CH2:2][NH2:3] → CO[C:1](C(F)CF)=[CH2:2].[NH3:3] (loss of ammonia): broken C1-H4, C2-N3; formed N3-H4; barrier 71.1 ± 0.7 kcal/mol   energy change +11.7 ± 0.6 kcal/mol

C[O:1][C@H:2]([C@H](F)CF)[CH2:3]N → C[OH:1].N/[CH:3]=[CH:2]\C(F)CF (loss of methanol): broken O1-C2, C3-H4; formed O1-H4; barrier 72.0 ± 0.6 kcal/mol   energy change +12.9 ± 0.6 kcal/mol

CO[C@@H](CN)[C@H:1]([F:2])[CH2:3]F → COC(CN)/[CH:1]=[CH:3]\F.[FH:2] (loss of hydrogen fluoride): broken C1-F2, C3-H4; formed F2-H4; barrier 72.3 ± 0.6 kcal/mol   energy change +15.0 ± 0.6 kcal/mol

C[O:1][C@H:2]([C@H](F)CF)[CH2:3]N → C[OH:1].N/[CH:3]=[CH:2]/C(F)CF (loss of methanol): broken O1-C2, C3-H4; formed O1-H4; barrier 75.6 ± 0.6 kcal/mol   energy change +12.5 ± 0.6 kcal/mol

FC[C@@H](F)[C@H](C[NH2:3])[O:2][CH3:1] → FC[C@@H](F)[C@H](C[NH:3][CH3:1])[OH:2] (rearrangement): broken C1-O2, N3-H4; formed C1-N3, O2-H4; barrier 77.6 ± 0.7 kcal/mol   energy change -5.5 ± 0.6 kcal/mol